Calculated reaction energies (electronic energies, gas phase; products apart; closed-shell steps only; ±0.7 kcal/mol)

reaction, reaction energy (kcal/mol)
COP(OC)OCC(F)F>>COPOC.O=CC(F)F  45
COP(OC)OCC(F)F>>C=O.COPOCC(F)F  43
COP(OC)OCC(F)F>>COP(OC)O/C=C/F.F  24
COP(OC)OCC(F)F>>COP(OC)O/C=C\F.F  22
COP(OC)OCC(F)F>>C=C(F)F.COP(O)OC  17
COP(OC)OCC(F)F>>COP(OC)OC(F)CF  1
CC#CC#CCCC>>C=C.C=C=CC#CC  32
CC#CC#CCCC>>CC#C/C=C1\CC1C  8